Lowest calculated barriers found (gas phase, electronic energies; reactants and products apart; closed-shell steps only)

Reactant: O=NC1=C(S)SC1
Product: O/N=C1/CSC1=S
Barrier: 1.7 ± 0.5 kcal/mol
Reaction energy: -20.4 ± 0.5 kcal/mol

Reactant: O=NC1=C(S)SC1
Product: S=C(S)C1=NOC1
Barrier: 26.2 ± 0.6 kcal/mol
Reaction energy: -5.1 ± 0.5 kcal/mol

Reactant: C[C@H](N)[C@@H](S)[Si@H](C)N(C)O
Product: C=N[Si@@H](C)[C@H](S)[C@H](C)N.O
Barrier: 60.7 ± 0.7 kcal/mol
Reaction energy: -21.5 ± 0.7 kcal/mol

Reactant: C[C@H](N)[C@@H](S)[Si@H](C)N(C)O
Product: CCN.CN(O)[SiH](C)C=S
Barrier: 73.7 ± 0.8 kcal/mol
Reaction energy: 29.5 ± 0.7 kcal/mol

Reactant: CCC(=O)C(O)O
Product: CCC(=O)C=O.O
Barrier: 45.4 ± 0.3 kcal/mol
Reaction energy: 13.6 ± 0.3 kcal/mol

Reactant: CCC(=O)C(O)O
Product: CC[C@]1(O)O[C@H]1O
Barrier: 47.8 ± 0.3 kcal/mol
Reaction energy: 18.5 ± 0.3 kcal/mol

Reactant: CCC(=O)C(O)O
Product: CC.O=CO.[C-]#[O+]
Barrier: 70.3 ± 0.3 kcal/mol
Reaction energy: 5.5 ± 0.3 kcal/mol

Reactant: CCC(=O)C(O)O
Product: C/C=C(\O)C(O)O
Barrier: 77.6 ± 0.3 kcal/mol
Reaction energy: 9.9 ± 0.3 kcal/mol

Reactant: CCC(=O)C(O)O
Product: CCC(O)=C(O)O
Barrier: 79.5 ± 0.3 kcal/mol
Reaction energy: 12.5 ± 0.3 kcal/mol

Reactant: CNC(C)PC.N=C=C(Cl)CO
Product: CP[C@H](C)NC[C@@](Cl)(C=N)CO
Barrier: 33.1 ± 0.8 kcal/mol
Reaction energy: -37.8 ± 0.8 kcal/mol

Reactant: O=C(CO)C(O)c1ccc(Cl)cc1
Product: Clc1ccccc1.O=CC(=O)CO
Barrier: 94.3 ± 0.9 kcal/mol
Reaction energy: 21.4 ± 0.9 kcal/mol

Reactant: NSC1(Br)OCC2=C1CC2
Product: Br.NSC1=C2CCC2=CO1
Barrier: 20.1 ± 0.7 kcal/mol
Reaction energy: 8.6 ± 0.8 kcal/mol

Reactant: NSC1(Br)OCC2=C1CC2
Product: Br.NSC1=C2CC=C2CO1
Barrier: 32.7 ± 0.7 kcal/mol
Reaction energy: 28.6 ± 0.8 kcal/mol

Reactant: NSC1(Br)OCC2=C1CC2
Product: C=C1COC(Br)(SN)C1=C
Barrier: 34.0 ± 0.7 kcal/mol
Reaction energy: -20.6 ± 0.7 kcal/mol

Reactant: NSC1(Br)OCC2=C1CC2
Product: C=C1CCC1(Br)C(=O)SN
Barrier: 35.6 ± 0.7 kcal/mol
Reaction energy: -23.7 ± 0.7 kcal/mol

Reactant: NSC1(Br)OCC2=C1CC2
Product: Br[C@]12OC[C@@H]3CC[C@@]31NS2
Barrier: 88.1 ± 0.8 kcal/mol
Reaction energy: -13.2 ± 0.7 kcal/mol